Calculated reaction energies (electronic energies, gas phase; reactants and products apart; closed-shell steps only)

ClCC1CO1
  ClC1COC1   ΔE = 0.1 ± 0.3 kcal/mol
  CC(=O)CCl   ΔE = -26.8 ± 0.3 kcal/mol
  O=CCCCl   ΔE = -22.6 ± 0.3 kcal/mol
  OC/C=C/Cl   ΔE = -9.7 ± 0.3 kcal/mol
  OC/C=C\Cl   ΔE = -9.6 ± 0.3 kcal/mol
  C=COCCl   ΔE = -4.6 ± 0.3 kcal/mol
  C1[C@@H]2O[C@H]12.Cl   ΔE = 51.2 ± 0.3 kcal/mol
  C=C1CO1.Cl   ΔE = 24.5 ± 0.3 kcal/mol

C1CO1.CO.O
  COCCO.O   ΔE = -30.9 ± 0.2 kcal/mol

FC(F)(F)c1ccc(C2CO2)cc1
  O=CCc1ccc(C(F)(F)F)cc1   ΔE = -20.8 ± 0.9 kcal/mol
  CC(=O)c1ccc(C(F)(F)F)cc1   ΔE = -28.9 ± 0.9 kcal/mol
  O=C/C=C1/C=CC(C(F)(F)F)=CC1   ΔE = 3.5 ± 0.9 kcal/mol
  FC(F)(F)C12C=CC(=CCO1)C=C2   ΔE = 62.9 ± 0.9 kcal/mol
  FC(F)(F)C12C=CC(=COC1)C=C2   ΔE = 62.0 ± 0.9 kcal/mol
  FC(F)(F)[C@H]1C=C[C@@]2(C=C1)[C@@H]1O[C@@H]12   ΔE = 65.3 ± 0.9 kcal/mol
  FC(F)(F)C1=CCC(C2CO2)=C=C1   ΔE = 74.5 ± 0.9 kcal/mol

C=C(F)PC.NSCC1CN1
  CP[C@@H](F)CNSC[C@H]1CN1   ΔE = -14.6 ± 0.8 kcal/mol
  CP[C@@](C)(F)NSC[C@@H]1CN1   ΔE = -26.0 ± 0.8 kcal/mol
  CP[C@@](C)(F)NSC[C@H]1CN1   ΔE = -27.7 ± 0.8 kcal/mol
  CP[C@@H](F)CN1C[C@H]1CSN   ΔE = -17.1 ± 0.8 kcal/mol